Computed reactions, easiest found (gas phase, electronic energies; products apart; ±0.02 eV)

Reactions of C[C@@]1(N)C=C(O)[C@@H]1Cl
→ C/C(N)=C\C(O)=C/Cl: barrier 1.31 eV   reaction energy -0.29 eV
→ C/C(N)=C/C(O)=C/Cl: barrier 1.55 eV   reaction energy -0.64 eV
→ CC1=CC(=O)C1Cl.N: barrier 2.53 eV   reaction energy 0.18 eV
→ C=C(O)C(Cl)C(C)=N: barrier 2.75 eV   reaction energy -0.36 eV
→ C[C@@]1(N)CC(=O)[C@@H]1Cl: barrier 3.11 eV   reaction energy -0.44 eV
→ CC(N)(C=C=O)CCl: barrier 3.54 eV   reaction energy -0.44 eV